Calculated reactions, lowest barriers found (gas phase, electronic energies; products apart; closed-shell steps only; from a machine-learned potential)

reactant: OC1=C[C@@H]2N=C[C@H]1N2
product: C#N.Oc1cc[nH]c1
reaction energy: -72 ± 2 kJ/mol
barrier: 59 ± 2 kJ/mol

reactant: OC1=C[C@@H]2N=C[C@H]1N2
product: O=C1C[C@@H]2N=C[C@H]1N2
reaction energy: -98 ± 2 kJ/mol
barrier: 266 ± 2 kJ/mol

reactant: OC1=C[C@@H]2N=C[C@H]1N2
product: O=C1[C@H]2CN3[C@H](N2)[C@H]13
reaction energy: -36 ± 2 kJ/mol
barrier: 284 ± 2 kJ/mol

reactant: OC1=C[C@@H]2N=C[C@H]1N2
product: O=C=CC1N=CCN1
reaction energy: -49 ± 2 kJ/mol
barrier: 326 ± 2 kJ/mol

---

reactant: CP(C)C/C(Cl)=[O+]/C(C)(C)C
product: CC(C)C/[O+]=C(\Cl)CP(C)C
reaction energy: 26 ± 3 kJ/mol
barrier: 121 ± 3 kJ/mol

reactant: CP(C)C/C(Cl)=[O+]/C(C)(C)C
product: CP(C)/C=C(/Cl)[OH+]C(C)(C)C
reaction energy: 79 ± 3 kJ/mol
barrier: 291 ± 3 kJ/mol

---

reactant: B[C@@H]([C@@H](C)S)[C@@H](C)NN
product: B/C(=C/C)C(C)NN.S
reaction energy: 57 ± 3 kJ/mol
barrier: 238 ± 3 kJ/mol

reactant: B[C@@H]([C@@H](C)S)[C@@H](C)NN
product: B[C@H](C(C)=N)[C@@H](C)S.N
reaction energy: -79 ± 3 kJ/mol
barrier: 311 ± 3 kJ/mol

reactant: B[C@@H]([C@@H](C)S)[C@@H](C)NN
product: BCC(C)NN.CC=S
reaction energy: 84 ± 3 kJ/mol
barrier: 318 ± 3 kJ/mol

reactant: B[C@@H]([C@@H](C)S)[C@@H](C)NN
product: BCC(C)S.CC1NN1
reaction energy: 99 ± 3 kJ/mol
barrier: 331 ± 3 kJ/mol

---

reactant: CC1CNCON1
product: CC1CNC[NH+]1[O-]
reaction energy: 62 ± 2 kJ/mol
barrier: 233 ± 9 kJ/mol

reactant: CC1CNCON1
product: CC(N)CNC=O
reaction energy: -211 ± 2 kJ/mol
barrier: 247 ± 9 kJ/mol

reactant: CC1CNCON1
product: C=NCC(C)NO
reaction energy: 45 ± 2 kJ/mol
barrier: 270 ± 2 kJ/mol

reactant: CC1CNCON1
product: C=CCNCON
reaction energy: 73 ± 2 kJ/mol
barrier: 333 ± 2 kJ/mol

reactant: CC1CNCON1
product: CNC1CNCO1
reaction energy: -110 ± 2 kJ/mol
barrier: 345 ± 2 kJ/mol

---

reactant: C=NCC1(C)CCN1
product: C=NC.CC1=CCN1
reaction energy: 119 ± 2 kJ/mol
barrier: 243 ± 2 kJ/mol

reactant: C=NCC1(C)CCN1
product: C=C.C=NCC(C)=N
reaction energy: 50 ± 2 kJ/mol
barrier: 257 ± 9 kJ/mol

reactant: C=NCC1(C)CCN1
product: C=N.C=NCC(=C)C
reaction energy: 70 ± 2 kJ/mol
barrier: 261 ± 9 kJ/mol

reactant: C=NCC1(C)CCN1
product: C.C=NCC1=NCC1
reaction energy: 70 ± 2 kJ/mol
barrier: 369 ± 9 kJ/mol

---

reactant: CC1CC=C(CF)N(C)O1
product: C=N/C(=C\CC(C)O)CF
reaction energy: -85 ± 3 kJ/mol
barrier: 257 ± 3 kJ/mol

reactant: CC1CC=C(CF)N(C)O1
product: C=C1C=CC(C)ON1C.F
reaction energy: 34 ± 3 kJ/mol
barrier: 332 ± 3 kJ/mol